Lowest calculated barriers found (electronic energies, gas phase; ±3 kJ/mol)

reactant: C=C(ON)/C(C)=C(\N)C#N
product: C/C(ON)=C(/C)C(=N)C#N
barrier: 116 kJ/mol
reaction energy: +9 kJ/mol